Computed barriers for different R in [R]C1CO1 with hydrogen chloride (gas phase, no zero-point energy; relative to separate molecules; lowest routes found; ±0.5 kcal/mol)

R = chloro: Cl.ClC1CO1 → OC(Cl)CCl

| R | barrier (kcal/mol) | reaction energy (kcal/mol) |
|---|---|---|
| trimethylsilyl | 32 | -31 |
| isopropyl | 33 | -31 |
| propynyl | 36 | -31 |
| chloromethyl | 37 | -33 |
| chloro | 39 | -34 |